[1,6] shift of a group, calculated (gas phase, no zero-point energy; closed-shell steps only)

barrier in kcal/mol
COCCC(=O)O[O-] → COOC(=O)CC[O-]: 57.8 ± 0.3
C[C@H]1N=N[C@H]2C=C2C1=C=O → CC1N=NC=CC2=C1C2=O: 23.0 ± 0.7
O=C(CC1CC1)O[O-] → [CH2-]C1COOC(=O)C1: 42.0 ± 0.4
O=C(CC1CCC1)O[O-] → [CH2-]C1CCOOC(=O)C1: 78.5 ± 0.4